Computed reactions, easiest found (gas phase, no zero-point energy; products apart)

reaction, barrier, reaction energy (kcal/mol)
CCCC(=O)C(=O)O >> CCCC1(O)OC1=O  37.5 ± 0.3  29.4 ± 0.3
CCCC(=O)C(=O)O >> CCCC(=O)O.[C-]#[O+]  60.0 ± 0.3  0.0 ± 0.3
CCCC(=O)C(=O)O >> C=C.C=C(O)C(=O)O  62.2 ± 0.3  31.2 ± 0.3
CCCC(=O)C(=O)O >> CCC.O=C=O.[C-]#[O+]  69.0 ± 0.4  -4.4 ± 0.3
CCCC(=O)C(=O)O >> CC/C=C(\O)C(=O)O  78.1 ± 0.3  2.9 ± 0.3
CCCC(=O)C(=O)O >> CCCC=O.O=C=O  79.1 ± 0.3  -4.3 ± 0.3
CCCC(=O)C(=O)O >> OC(O)=C1CCCO1  96.1 ± 0.3  28.7 ± 0.3
O=C(O)C(=O)CC(F)(F)F >> O=C1OC1(O)CC(F)(F)F  39.5 ± 0.7  29.5 ± 0.7
O=C(O)C(=O)CC(F)(F)F >> CC(F)(F)F.O=C=O.[C-]#[O+]  65.5 ± 0.7  -12.6 ± 0.7
O=C(O)C(=O)CC(F)(F)F >> C=C(F)F.O=C(O)C(=O)F  68.1 ± 0.7  32.0 ± 0.7
O=C(O)C(=O)CC(F)(F)F >> F.O=C(O)C(=O)C=C(F)F  73.1 ± 0.7  28.6 ± 0.7
O=C(O)C(=O)CC(F)(F)F >> O=C(O)/C(O)=C/C(F)(F)F  73.3 ± 0.7  4.3 ± 0.7
O=C(O)C(=O)CC(F)(F)F >> O=C(O)CC(F)(F)F.[C-]#[O+]  74.4 ± 0.7  -1.4 ± 0.7
O=C(O)C(=O)CC(F)(F)F >> O=C=O.O=CCC(F)(F)F  78.6 ± 0.7  -7.0 ± 0.7
C=CCCC(=O)C(=O)O >> C=CCCC1(O)OC1=O  36.3 ± 0.4  29.7 ± 0.4
C=CCCC(=O)C(=O)O >> O=C1CCCCOC1=O  58.1 ± 0.4  -1.5 ± 0.4
C=CCCC(=O)C(=O)O >> CC1CC=C(C(=O)O)O1  67.3 ± 0.4  -4.2 ± 0.4
C=CCCC(=O)C(=O)O >> O=C(O)C1=CCCCO1  67.8 ± 0.4  -5.7 ± 0.4
C=CCCC(=O)C(=O)O >> C=CC/C=C(\O)C(=O)O  77.8 ± 0.4  2.9 ± 0.4
C=CCCC(=O)C(=O)O >> O=C(O)C1(O)C=CCC1  82.2 ± 0.4  -10.0 ± 0.4
O=C(O)C(=O)CC1CO1 >> C=CCOC(=O)C(=O)O  49.3 ± 0.4  -17.8 ± 0.4
O=C(O)C(=O)CC1CO1 >> C=C(OCC=O)C(=O)O  53.5 ± 0.4  -4.4 ± 0.4
O=C(O)C(=O)CC1CO1 >> O=C(O)C(=O)/C=C\CO  53.6 ± 0.4  -11.5 ± 0.4
O=C(O)C(=O)CC1CO1 >> O=C(O)C(=O)/C=C/CO  58.0 ± 0.4  -12.4 ± 0.4
O=C(O)C(=O)CC1CO1 >> O=CCCC(=O)C(=O)O  62.6 ± 2.0  -27.0 ± 0.4
O=C(O)C(=O)CC1CO1 >> CC(=O)CC(=O)C(=O)O  62.7 ± 2.0  -31.2 ± 0.4
O=C(O)C(=O)CC1CO1 >> O=C(O)/C(O)=C/C1CO1  72.5 ± 0.4  -0.8 ± 0.4
O=C(O)C(=O)CC1CO1 >> O=C=O.O=CCC1CO1  77.1 ± 0.4  -7.2 ± 0.4